Calculated reactions (gas phase, no zero-point energy; closed-shell steps only; ±0.6 kcal/mol)

COS(=O)(=O)OCSC

| product | barrier (kcal/mol) |
|---|---|
| C1CS1.COS(=O)(=O)O | 75 |
| CSCOS1(=O)(O)CO1 | 83 |
| COS1(=O)(O)CSCO1 | 93 |